Calculated relative energies of isomers, kJ/mol (electronic energies, gas phase; best shapes found; from a machine-learned potential)

isomer,energy
CCC(F)(Cl)CC=N,0
CCC(F)(C=N)CCl,13 ± 2
N[C@H]1CC[C@@]1(F)CCl,36 ± 2

isomer,energy
CCC(F)=S,0
C[C@H]1S[C@@H]1F,33 ± 1
C/C=C(\F)S,46 ± 1

isomer,energy
C=CC(O)(F)C(=N)C=S,0
C=CC(O)(F)C(N)=C=S,33 ± 3
N=C=CSC/C=C(\O)F,50 ± 3
C=C[C@]1(F)O[C@@H](S)C1=N,53 ± 3
O[C@]1(F)C2=CSC[C@@H]1N2,154 ± 3
O[C@]1(F)C2=CSC[C@H]1N2,156 ± 3

isomer,energy
CCC(=S)C(N)Cl,0
CC/C(S)=C(/N)Cl,4 ± 2
C/C=C(\S)C(N)Cl,7 ± 2
CCC(N)C(=S)Cl,8 ± 2
C/C=C(/S)C(N)Cl,13 ± 2
NC(Cl)C1(S)CC1,38 ± 2

isomer,energy
C=CC(C(N)=O)S(C)=O,0
C=CC(C(=N)O)S(C)=O,70 ± 3
C[S+]1OCC/C1=C(\N)[O-],96 ± 3
C=CC1[S+]([CH2-])OC1(N)O,184 ± 3

isomer,energy
C/C=C(\C)CC(C)F,0
C=C(C)[C@@H](C)[C@H](C)F,3 ± 2
CC(C)=C(C)C(C)F,4 ± 2
C=C(C(C)C)C(C)F,11 ± 2
C=C(CCC)C(C)F,11 ± 2
C[C@H](F)[C@]1(C)C[C@H]1C,27 ± 2

isomer,energy
C[C@]1(N)C=C[C@@H]2NN21,0
C/C(N)=C/C=C=NN,25 ± 2
C/C(N)=C\C=C=NN,35 ± 2
CC1(N)C=C[C]N1N,78 ± 2

isomer,energy
O=NC1=C([SiH3])C1=O,0
O=C1C(=[SiH2])/C1=N\O,0
O=NC1=C(O)C1=[SiH2],123 ± 9

isomer,energy
C/C=N/C=C(/C)N,0
C=C(N)/C=N/CC,22 ± 2
C=CN/C=C(/C)N,36 ± 2
C[C@H]1N=C[C@@]1(C)N,67 ± 2

isomer,energy
CCSC(=O)C(C)(C)C#N,0
CCOC(=S)C(C)(C)C#N,50 ± 3
CCSC(C)(C)C(=O)C#N,57 ± 3
CCSC(=O)C1(C)CC1=N,148 ± 3